Loss of hydrogen sulfide, calculated barrier (gas phase, no zero-point energy; closed-shell steps only; from a machine-learned potential, ±0.5 kcal/mol)

barrier in kcal/mol
CCC(O)(S)C=C=NC>>CCC(=O)C=C=NC.S  34
CCC(N)(S)SCS>>CCC(=N)SCS.S  39
NC(=S)C(N)([SiH3])S>>N=C([SiH3])C(N)=S.S  40
ONC(S)C(O)O>>O/N=C\C(O)O.S  54
CO[C@@H]([C@@H](O)S)N(O)C=N>>COC(C=O)N(O)C=N.S  55
C[C@@H]1C(=S)C[C@@H]1S>>CC1C=CC1=S.S  71